Computed reactions, easiest found (gas phase, electronic energies; relative to separate molecules; products apart, ions in contact; closed-shell steps only; from a machine-learned potential)

Start: OC1(CCl)CCN1
* NCCC(=O)CCl, barrier 153 ± 2 kJ/mol; reaction energy -50 ± 2 kJ/mol
* Cl.O=C1CCNC1, barrier 166 ± 2 kJ/mol; reaction energy -24 ± 2 kJ/mol
* Cl/C=C1/CCN1.O, barrier 248 ± 2 kJ/mol; reaction energy 77 ± 2 kJ/mol
* ClCC1=NCC1.O, barrier 249 ± 2 kJ/mol; reaction energy 66 ± 2 kJ/mol
* C=C(O)CCl.C=N, barrier 259 ± 9 kJ/mol; reaction energy 85 ± 2 kJ/mol
* NCC/C(O)=C/Cl, barrier 260 ± 2 kJ/mol; reaction energy -25 ± 2 kJ/mol
* ClCC1=CCN1.O, barrier 264 ± 2 kJ/mol; reaction energy 103 ± 2 kJ/mol
* C=C.N=C(O)CCl, barrier 307 ± 2 kJ/mol; reaction energy 29 ± 2 kJ/mol

Start: CCC(C)/C=N\C=C(/C)O
* CC/C(C)=C/N=C\C(C)O, barrier 226 ± 3 kJ/mol; reaction energy 22 ± 3 kJ/mol

Start: O/C(CC1CCC1)=[O+]\Cc1ccccc1
* C=C(CC)C/C(O)=[O+]/Cc1ccccc1, barrier 343 ± 9 kJ/mol; reaction energy -18 ± 3 kJ/mol

Start: CCCC(=S)C(C)(C)CC
* CCCC1(CC)SC1(C)C, barrier 244 ± 3 kJ/mol; reaction energy -16 ± 3 kJ/mol
* CC/C=C(\S)C(C)(C)CC, barrier 246 ± 3 kJ/mol; reaction energy 9 ± 3 kJ/mol
* C=C.CCCC(=S)C(C)C, barrier 402 ± 3 kJ/mol; reaction energy 103 ± 3 kJ/mol

Start: CC1CN(C)CS1
* C=CCN(C)CS, barrier 298 ± 2 kJ/mol; reaction energy 83 ± 2 kJ/mol
* C/C=C\N(C)CS, barrier 324 ± 9 kJ/mol; reaction energy 71 ± 2 kJ/mol
* C=NCC(C)SC, barrier 361 ± 2 kJ/mol; reaction energy 47 ± 2 kJ/mol
* CN1CCCSC1, barrier 391 ± 2 kJ/mol; reaction energy 4 ± 2 kJ/mol

Start: ClC#CN1CO1.N=NCN
* N#[N+]CN.[O-]CN=C=CCl, barrier 77 ± 9 kJ/mol; reaction energy -116 ± 9 kJ/mol
* N/C=N\N/C(=C/Cl)N1CO1, barrier 138 ± 3 kJ/mol; reaction energy -270 ± 3 kJ/mol

Start: CCC(=O)C1=NNSC1C
* CC/C([O-])=C1\[NH+]=NSC1C, barrier 236 ± 3 kJ/mol; reaction energy 54 ± 3 kJ/mol
* CCC(=O)/C(=N/N)C(C)=S, barrier 261 ± 3 kJ/mol; reaction energy 16 ± 3 kJ/mol
* CCC(=O)C1=C(C)S[NH2+][N-]1, barrier 265 ± 3 kJ/mol; reaction energy 174 ± 3 kJ/mol
* CCC(=O)C(N=N)C(C)=S, barrier 274 ± 3 kJ/mol; reaction energy 73 ± 3 kJ/mol
* CCC(=O)/C(N=N)=C(\C)S, barrier 278 ± 3 kJ/mol; reaction energy 61 ± 3 kJ/mol
* C/C=C(\O)C1=NNSC1C, barrier 313 ± 3 kJ/mol; reaction energy 29 ± 3 kJ/mol
* CC/C(O)=C1\N=NSC1C, barrier 352 ± 3 kJ/mol; reaction energy 13 ± 3 kJ/mol
* CCC(=O)[C@@H]1N=NS[C@@H]1C, barrier 419 ± 9 kJ/mol; reaction energy -2 ± 3 kJ/mol

Start: CC(C)(N)/N=C/CO
* CC(C)=N.N=CCO, barrier 279 ± 2 kJ/mol; reaction energy 68 ± 2 kJ/mol
* CC(C)(N)N/C=C/O, barrier 297 ± 2 kJ/mol; reaction energy 31 ± 2 kJ/mol
* CC(C)=N/C=C/O.N, barrier 301 ± 2 kJ/mol; reaction energy 59 ± 2 kJ/mol
* C=C(C)/N=C/CO.N, barrier 318 ± 2 kJ/mol; reaction energy 86 ± 2 kJ/mol
* C[C-](C)[NH3+].N#CCO, barrier 375 ± 3 kJ/mol; reaction energy 316 ± 2 kJ/mol
* C=NC(C)(C)N.C=O, barrier 424 ± 2 kJ/mol; reaction energy 105 ± 2 kJ/mol

Start: C=C(S)SNC
* C=C([S-])[SH+]NC, barrier 158 ± 2 kJ/mol; reaction energy 120 ± 2 kJ/mol
* C=N.CC(=S)S, barrier 176 ± 2 kJ/mol; reaction energy 18 ± 2 kJ/mol
* CNSC(C)=S, barrier 201 ± 2 kJ/mol; reaction energy -51 ± 2 kJ/mol
* CNCC(=S)S, barrier 257 ± 2 kJ/mol; reaction energy -47 ± 2 kJ/mol

Start: CC(N)C(C)(C)Br
* Br.C=C(C)C(C)N, barrier 202 ± 2 kJ/mol; reaction energy 98 ± 2 kJ/mol
* Br.CC(C)=C(C)N, barrier 204 ± 2 kJ/mol; reaction energy 80 ± 2 kJ/mol
* CC(C)(C)C(N)Br, barrier 217 ± 2 kJ/mol; reaction energy -9 ± 2 kJ/mol
* C[C@@H](N)[C@@H](C)CBr, barrier 267 ± 2 kJ/mol; reaction energy 13 ± 2 kJ/mol
* C=CC(C)(C)Br.N, barrier 299 ± 2 kJ/mol; reaction energy 74 ± 2 kJ/mol
* CC(C)Br.CC=N, barrier 427 ± 2 kJ/mol; reaction energy 84 ± 2 kJ/mol

Start: N#CNC=O.PC1=CS1
* O=CN/C=N/C1SC1=P, barrier 119 ± 3 kJ/mol; reaction energy -163 ± 3 kJ/mol

Start: C[C@@H]1NCC[C@@]1(N)F
* CC1NCCC1=N.F, barrier 179 ± 2 kJ/mol; reaction energy 65 ± 2 kJ/mol
* CC1=C(N)CCN1.F, barrier 190 ± 2 kJ/mol; reaction energy 70 ± 2 kJ/mol
* CC1NCC=C1F.N, barrier 325 ± 2 kJ/mol; reaction energy 113 ± 2 kJ/mol
* CCNCCC(=N)F, barrier 421 ± 2 kJ/mol; reaction energy 60 ± 2 kJ/mol
* CCNC(C)C(=N)F, barrier 421 ± 2 kJ/mol; reaction energy 49 ± 2 kJ/mol
* C/C=N/CCC(N)F, barrier 452 ± 2 kJ/mol; reaction energy 43 ± 2 kJ/mol